[1,3] shift of a group: 6 computed examples (gas phase, electronic energies; closed-shell steps only; ±0.5 kcal/mol)

(reaction energy; kcal/mol)
C1=C2CSC1CO2 | O=C1CS[C@@H]2C[C@H]12 | -67
C[Si@@H]1C[C@H]1C(=O)SS | C[Si@@H]1C[C@H]1C(=S)OS | 28
Cc1ccc(C/C([O-])=C\F)cc1 | [CH2-]/C(=C\F)Oc1ccc(C)cc1 | 37
CC/C=C(\[O-])CC(C)(C)C | [CH2-]/C(=C/CC)OC(C)(C)C | 44
C=C([O-])CC | C=C([CH2-])OC | 45
C/C=C(/C)[O-] | [CH-]=C(C)OC | 54